Computed reactions, easiest found (gas phase, no zero-point energy; relative to separate molecules; products apart, ions in contact; closed-shell steps only; machine-learned potential)

product, reaction energy, barrier (kcal/mol)

NO[C@]12O[C@H]1C=CC[C@@H]2F
NO[C@]1(O)C=CC=C[C@@H]1F	-11.8 ± 0.7	46.0 ± 0.7
NOC1=C(F)CC=CC1O	-6.0 ± 0.7	61.6 ± 0.7
NO[C@H]1OC=CC=C[C@@H]1F	-3.1 ± 0.7	87.5 ± 0.7
NO[C@]1(O)C=C=CC[C@@H]1F	28.1 ± 0.7	99.5 ± 0.7

S=C1COC/C1=C\S
S=CC1=C(S)COC1	0.2 ± 0.6	49.1 ± 0.6  ([1,5] hydrogen shift)
C=C(C=S)C(=S)CO	10.6 ± 0.6	53.5 ± 0.6
S=CC1COCC1=S	7.0 ± 0.6	60.0 ± 0.6  ([1,3] hydrogen shift)

COC1CN(OC[SiH3])C1=O
C=COC.O=C=NOC[SiH3]	19.0 ± 0.7	44.6 ± 0.7  (retro-[2+2] cycloaddition)
COC1CN=C1O.O=C[SiH3]	-7.0 ± 0.7	46.1 ± 0.7
COC(C=O)CN1OC[SiH2]1	-2.0 ± 0.7	48.9 ± 0.7

C/C=C(\C)OC(C)CCl
C=CCCl.CCC(C)=O	7.0 ± 0.6	46.8 ± 0.6
C/C=C/Cl.CCC(C)=O	5.2 ± 0.6	47.3 ± 0.6
C/C=C\Cl.CCC(C)=O	4.7 ± 0.6	47.6 ± 0.6
C=C(C)O/C(C)=C/C.Cl	15.9 ± 0.6	63.3 ± 0.6  (loss of hydrogen chloride)
C/C=C(\C)O.C=CCCl	18.6 ± 0.6	69.2 ± 0.6
C=CC.CC(=O)C(C)Cl	6.4 ± 0.6	69.6 ± 2.1  (loss of propene)
C=C=CC.CC(O)CCl	30.6 ± 0.6	81.5 ± 0.6

CCONON.O=C=CC1=NN1
C=C=O.CCON(ON)C1=NN1	9.1 ± 0.8	63.2 ± 0.9

C#CCC(C)S.Cn1oc(N)nc1=S
C#CC[C@H](C)S[C@@]1(S)N=C(N)ON1C	2.6 ± 1.0	30.9 ± 1.0  (addition)
C[C@H](S)C=C=CS[C@@H]1N=C(N)ON1C	0.1 ± 1.0	41.0 ± 1.0  (addition)
C[C@H](S)CC1=CSC2=N[C@@]1(N)ON2C	20.7 ± 1.0	46.4 ± 1.0  ([4+2] cycloaddition)

CC1(C)C/C1=C(/O)CO
CC1(C)C[C@H]1[C@H](O)C=O	-16.8 ± 0.4	51.1 ± 0.4
C.CC1=C(C(=O)CO)C1	20.9 ± 0.4	78.6 ± 0.5  (loss of methane)

C=CCP(C)O.O=CCC(=S)Cl
CP(O)/C=C/CSC(Cl)CC=O	-22.4 ± 0.8	20.9 ± 0.8  (addition)
CP(O)CCCO/C=C/C(=S)Cl	-16.1 ± 0.9	33.8 ± 0.8  (addition)
C=CCP(C)OC(O)CC(=S)Cl	-13.1 ± 0.8	36.3 ± 0.8  (addition)
CP(O)CC(CCl)C(=S)CC=O	-24.6 ± 0.8	38.0 ± 0.8

C=C[C@H]1C=C2CCC[C@]1(Cl)N2
C/C=C\C=C1\CCC=C(Cl)N1	-27.0 ± 0.8	44.7 ± 0.8
C=CC1C=C2CCC=C1N2.Cl	51.7 ± 0.8	61.5 ± 0.8  (loss of hydrogen chloride)
C=C[C@@]12C[C@@]13CCC[C@]2(Cl)N3	13.3 ± 0.8	64.3 ± 2.1
C=C[C@H]1[C@H]2[C@H]3CCC[C@]1(Cl)N23	2.2 ± 0.8	74.0 ± 0.8
C=C[C@H]1C=C2[CH-]CC[C@]1(Cl)[NH2+]2	70.8 ± 0.8	74.4 ± 0.8  (hydrogen shift)
C=C[C@H]1CC2=N[C@@]1(Cl)CCC2	5.5 ± 0.8	80.8 ± 2.2  ([1,3] hydrogen shift)

CC(=O)N(C#[NH+])CBr
Br.C=[N+](C#N)C(C)=O	22.8 ± 0.6	36.5 ± 0.6  (loss of hydrogen bromide)
C/C(N=C=N)=[O+]/CBr	-3.0 ± 0.6	40.2 ± 0.6  ([1,3] shift of a group)
C=C(O)N(C#[NH+])CBr	16.0 ± 0.6	77.4 ± 0.6  ([1,3] hydrogen shift)
CC#[O+].N#CNCBr	2.3 ± 0.6	87.1 ± 0.6

CCC=C=C=C(Cl)N=O
CCC=C=C1ON=C1Cl	-7.0 ± 0.7	27.1 ± 0.6  (ring closure (ring of 4))
O=NC(Cl)C#CC1CC1	5.7 ± 0.7	82.8 ± 0.7

BC(C)C(C)=O.CCPC
[BH3-]C(C)/C(C)=[O+]\P(C)CC	-7.2 ± 0.7	26.1 ± 0.7  (addition)
B[C@H](C)[C@@](C)(O)[C@@H](C)PC	-7.4 ± 0.7	74.6 ± 0.7  (addition)
BC(C)C(=O)CPCC.C	-1.2 ± 0.7	90.7 ± 0.7